Isomers, calculated energies in kJ/mol (electronic energies, gas phase; best shapes found; machine-learned potential, ±3 kJ/mol)

isomer,energy
OCC(CO)C1=NCN1,0
OCC(CO)=C1NCN1,49
C=[NH+]C([NH-])=C(CO)CO,130
OCC(CO)C1=[NH+][CH-]N1,174